Partners for CC(C)CN=C=S: lowest calculated barriers found (electronic energies, gas phase; relative to separate molecules; from a machine-learned potential, ±0.7 kcal/mol)

barrier and reaction energy in kcal/mol
N,N-dimethylvinylamine → CC(C)[C@@H](N=C=S)[C@H](C)N(C)C   50   -20
water → CC(C)CNC(O)=S   42   -16
dimethylamine → CC(C)C/N=C(/S)N(C)C   26   -2
1,3-butadiene → CC(C)CN1CC=CCC1=S   34   -29
hydrogen sulfide → CC(C)CN=C(S)S   36   -1
methylamine → CN/C(S)=N\CC(C)C   30   -2